[1,5] hydrogen shift, calculated (gas phase, electronic energies; closed-shell steps only; machine-learned potential)

barrier in eV
- CC1=NC(=O)C(=O)C(S)C1 → CC1=CC(S)C(=O)C(O)=N1: 3.37 ± 0.03
- CC(C)=C(S)C#CNN → C=C(C)C(S)=C=CNN: 1.81 ± 0.03
- C=C=C/C(=C/SC)CC → C#C/C=C(/CC)CSC: 2.13 ± 0.03
- C#CN/C(N)=C\C(N)O → C=C=[NH+]/C([NH-])=C\C(N)O: 2.27 ± 0.03
- O=C1C=C([SiH3])CC1 → OC1=CC(=[SiH2])CC1: 3.89 ± 0.02
- C/C=C/C(=C\O)CC → CC/C=C(\C=O)CC: 1.17 ± 0.01
- COC/[O+]=C(/C)O → C=[O+]COC(C)O: 1.90 ± 0.01
- C#CN=C=CC1(C)CO1 → C=C=NC#CC1(C)CO1: 3.08 ± 0.03
- COC1=C(O)C(C)(C)C=C=N1 → COC1=NC#CC(C)(C)C1O: 2.21 ± 0.03
- CC/N=C/C#CN → CCNC=C=C=N: 1.90 ± 0.02
- C=C1CC(ON)C(N)=N1 → CC1=NC(N)=C(ON)C1: 3.16 ± 0.03
- CC1=NC(=O)C(=O)C(S)C1 → CC1=[NH+]C(=O)C(=O)C([S-])C1: 1.94 ± 0.03
- CC/C(N)=C(/C=O)[SiH2]N → CCC(=N)/C(=C\O)[SiH2]N: 0.32 ± 0.03
- NC1=CCC(F)=C1Cl → NC1=C(Cl)C(F)C=C1: 1.60 ± 0.02
- C=C(F)/C(C)=C(/C)BS → C=C(BS)/C(C)=C(\C)F: 2.88 ± 0.03